Calculated barriers (gas phase, electronic energies; relative to separate molecules; closed-shell steps only)

# C1=CC=NN=1.CC1=CN1C
- CC1=CN1Cc1cc[nH]n1: activation energy 63 ± 1 kcal/mol

* * *

# CCCC(C)(CF)OC
- C=C(CF)CCC.CO: activation energy 68 ± 1 kcal/mol
- CCC/C(C)=C\F.CO: activation energy 70 ± 1 kcal/mol
- CC/C=C(/C)CF.CO: activation energy 73 ± 1 kcal/mol
- CCC/C(C)=C/F.CO: activation energy 75 ± 1 kcal/mol
- CC/C=C(\C)OC.CF: activation energy 93 ± 2 kcal/mol
- C.CCCCC(=O)CF: activation energy 100 ± 2 kcal/mol

* * *

# C=C(C)/C(=C/C)SC=O
- C=C(C)C(=S)CC.[C-]#[O+]: activation energy 37 ± 1 kcal/mol

* * *

# CN1N[C@@]12NC[C@H]2Cl
- CN([NH-])C1=[NH+]CC1Cl: activation energy 39 ± 1 kcal/mol
- C[N-]NC1=[NH+]CC1Cl: activation energy 43 ± 1 kcal/mol
- C=N[C@@]1(N)NC[C@H]1Cl: activation energy 55 ± 1 kcal/mol
- CN(N)C1=NCC1Cl: activation energy 60 ± 1 kcal/mol
- CN1N=C1NCCCl: activation energy 70 ± 1 kcal/mol

* * *

# O=C(Cl)C1CP1.S/C=C/OCCl
- O[C@@](Cl)([C@@H]1CP1)[C@@H](C=S)OCCl: activation energy 27 ± 1 kcal/mol
- O[C@@](Cl)(S/C=C/OCCl)[C@H]1CP1: activation energy 37 ± 1 kcal/mol
- S=C[C@@H](OCCl)O[C@H](Cl)[C@H]1CP1: activation energy 40 ± 1 kcal/mol
- SC(COCCl)O/C(Cl)=C1\CP1: activation energy 52 ± 1 kcal/mol

* * *

# CCB(C)NC
- C=C.CBNC: activation energy 63 ± 1 kcal/mol
- C=[NH+][BH-](C)CC: activation energy 64 ± 1 kcal/mol
- C=BNC.CC: activation energy 83 ± 1 kcal/mol

* * *

# C=C(Cl)CSC.O=C=C1NC1P
- CSC[C@@]1(Cl)CC(=O)[C@]12N[C@@H]2P: activation energy 19 ± 1 kcal/mol

* * *

# CC=C=C(C#CP)NC
- CCC1=C(NC)C1=C=P: activation energy 40 ± 1 kcal/mol
- C/C=C\C(=C=C=P)NC: activation energy 42 ± 1 kcal/mol
- C=CC1=C(NC)C/1=C\P: activation energy 48 ± 1 kcal/mol
- C/C=C\C(C#CP)=N\C: activation energy 49 ± 1 kcal/mol
- CC#CC(=C=CP)NC: activation energy 51 ± 1 kcal/mol
- C=C/C=C(\C#CP)NC: activation energy 69 ± 1 kcal/mol